Lowest calculated barriers found (gas phase, no zero-point energy; reactants and products apart; closed-shell steps only)

From CN(C)C1(C)C=C=COS1
  C=NC.CC1=CC=COS1   activation energy 184 ± 3 kJ/mol, energy change -102 ± 3 kJ/mol

* * *

From CCC1CC(CF)=C(C)O1
  C=C1CC(CC)OC1=C.F   activation energy 203 ± 3 kJ/mol, energy change +56 ± 3 kJ/mol
  CCC/C=C(/CF)C(C)=O   activation energy 279 ± 3 kJ/mol, energy change +15 ± 3 kJ/mol
  C/C=C/CC(CF)C(C)=O   activation energy 292 ± 3 kJ/mol, energy change +13 ± 3 kJ/mol
  CCC1=[O+][C-](C)C(CF)C1   activation energy 298 ± 3 kJ/mol, energy change +205 ± 9 kJ/mol
  CCC1C=C(CF)[C-](C)[OH+]1   activation energy 359 ± 3 kJ/mol, energy change +326 ± 3 kJ/mol

* * *

From CC1=C(Cl)PC1.NC(N)ONS
  C[C@]1(N(S)OC(N)N)CP[C@@H]1Cl   activation energy 238 ± 4 kJ/mol, energy change -89 ± 4 kJ/mol
  C[C@H]1CP[C@]1(Cl)N[C@H](N)ONS   activation energy 289 ± 4 kJ/mol, energy change -70 ± 4 kJ/mol